Calculated reactions (gas phase, electronic energies; from a machine-learned potential, ±0.6 kcal/mol)

# C=C[C@H]1C(=S)N[C@H]1C

| product | barrier (kcal/mol) | kind |
|---|---|---|
| C=C/C=C([S-])/[NH+]=C\C | 41 | ring opening |
| C=C/C=C([S-])\[NH+]=C\C | 43 | ring opening |